Computed reactions, easiest found (gas phase, electronic energies; reactants and products apart; closed-shell steps only)

product, barrier, reaction energy (kJ/mol)

NNC1CCCN1
N[N-]C1CCC[NH2+]1	223 ± 2	211 ± 2  ([1,3] hydrogen shift)
C1=NCCC1.NN	244 ± 2	64 ± 2
N.N=C1CCCN1	309 ± 2	-102 ± 2  (loss of ammonia)
NCCC/C=N/N	311 ± 2	15 ± 2
CCC/N=C\NN	369 ± 2	32 ± 2


C=C(O)N(O)C(=C)P
C/C(P)=N/O.C=C=O	107 ± 2	-16 ± 2  (loss of ketene)
C=C(P)N1CC1=O.O	163 ± 3	-52 ± 2  (loss of water)
C=C(P)N(O)C(C)=O	203 ± 2	-88 ± 2  ([1,3] hydrogen shift)
C#CP.C/C(O)=N/O	214 ± 2	33 ± 2
O=C1CCC(P)N1O	277 ± 2	-173 ± 2


C=C1N[SiH2]1.S=C1CCNS1
SC1(CC2=N[SiH2]2)CCNS1	56 ± 3	-80 ± 3  (addition)
C=C1N[SiH2]SNCCC1=S	104 ± 3	-247 ± 3
CC1(SC2=CCNS2)N[SiH2]1	129 ± 3	-80 ± 3  (addition)
C=C1N[SiH]1[S+]1NCC[C-]1S	173 ± 3	100 ± 3  (addition)


C=C(OC(C)C)C(=C=O)CC
CCC1=C(OC(C)C)CC1=O	96 ± 2	-19 ± 2  (ring closure (ring of 4))
C=C1O[C@@H](C)CC(=O)[C@@H]1CC	256 ± 2	-78 ± 2
C=C(OC(C)C)/C(C=O)=C\C	284 ± 2	0 ± 2  ([1,3] hydrogen shift)
C=C1O[C@@H](C)C[C@]1(C=O)CC	295 ± 9	-66 ± 2


C=C(OC)N(SCO)C(C)S
CO/C(C)=[N+](/SCO)C(C)[S-]	119 ± 3	39 ± 3  ([1,5] hydrogen shift)
CO/C(C)=N\C(C)S.OC=S	152 ± 3	-34 ± 3
CO/C(C)=N/C(C)S.OC=S	168 ± 3	-57 ± 3
C=CS.CO/C(C)=N\SCO	219 ± 3	41 ± 3


C=C=C/N=C(/Br)C(F)C(=C)C
C=C1C=N[C@@]2(Br)[C@@H](F)[C@@]2(C)C1	121 ± 3	-111 ± 3
C=C1C=N[C@@]2(Br)[C@H](F)[C@@]2(C)C1	125 ± 3	-110 ± 3
C=C(F)/C=N\C(Br)=C/C(=C)C	221 ± 3	-63 ± 3  ([1,5] shift of a group)


CB1CSCC(=O)C1
C=C1CSCB(C)O1	74 ± 2	-65 ± 2  ([1,3] shift of a group)
CCB1CC(=O)CS1	228 ± 2	-69 ± 2
C[B-]12CC(O)=C[S+]1C2	275 ± 2	41 ± 2
CB(C)CSC=C=O	362 ± 2	110 ± 2


FC1=C(Cl)OC1.N=C(O)CCl
O=C(CCl)N[C@@]1(Cl)OC[C@@H]1F	142 ± 3	-203 ± 3  (addition)
N=C(CCl)O[C@@]1(Cl)OC[C@@H]1F	167 ± 3	-130 ± 3  (addition)
O=C(CCl)N[C@@]1(F)CO[C@@H]1Cl	174 ± 3	-201 ± 3  (addition)
N[C@@](O)(CCl)[C@]1(Cl)OC=C1F	183 ± 3	-54 ± 3  (addition)
N[C@@](O)(CCl)[C@@]1(Cl)OC=C1F	199 ± 3	-53 ± 3  (addition)